Computed barriers and reaction energies (electronic energies, gas phase; reactants and products apart; ±0.6 kcal/mol)

C(=[NH:1])[CH:2]1CC1.CO[CH:4]=[CH2:3] → CO[CH:4]([NH:1]C=[C:2]1CC1)[CH3:3] (addition): broken C2–H5; formed N1–C4, H5–C3; ΔE = -7.3 kcal/mol; activation energy 47.3 kcal/mol

C(=[NH:1])[CH:2]1C[CH2:3]1.CO[CH:5]=[CH2:4] → CO[CH:5]1[CH2:3]C[CH:2]=C[NH:1][CH2:4]1 (two become one): broken C2–C3; formed N1–C4, C3–C5; ΔE = -36.1 kcal/mol; activation energy 65.1 kcal/mol

COC=[NH:1].CO[CH:3]=[CH2:2] → CO/C=[N:1]/[CH:3](OC)[CH3:2] (addition): broken N1–H4; formed N1–C3, H4–C2; ΔE = -20.8 kcal/mol; activation energy 54.7 kcal/mol

COC=[NH:1].CO[CH:3]=[CH2:2] → CO/C=[N:1]\[CH:3](OC)[CH3:2] (addition): broken N1–H4; formed N1–C3, H4–C2; ΔE = -13.1 kcal/mol; activation energy 55.2 kcal/mol

CO[CH:4]=[CH2:3].C[O:2][CH:1]=N → CO[CH:4]([O:2]C)[CH2:3][CH:1]=N (two become one): broken C1–O2; formed C1–C3, O2–C4; ΔE = -13.7 kcal/mol; activation energy 57.1 kcal/mol

C=C[O:2][CH3:3].COC=[NH:1] → C=C[OH:2].CO/C=[N:1]\[CH3:3] (exchange): broken N1–H4, O2–C3; formed N1–C3, H4–O2; ΔE = 1.1 kcal/mol; activation energy 74.7 kcal/mol

CO[CH:4]=[CH2:3].N=C[O:1][CH3:2] → CO[CH:4]([O:1]C=N)[CH2:3][CH3:2] (two become one): broken O1–C2; formed O1–C4, C2–C3; ΔE = -29.4 kcal/mol; activation energy 81.1 kcal/mol